Computed reactions, easiest found (electronic energies, gas phase; relative to separate molecules; products apart, ions in contact; closed-shell steps only; from a machine-learned potential)

reaction, barrier, reaction energy (kJ/mol)
C=CC(C=N)CN(C)N=C>>C=C/C(=C\N)CN(C)N=C  278 ± 3  -18 ± 3
OC1=C=CC(Cl)CC1>>O=C1C=CC(Cl)CC1  89 ± 2  -211 ± 2
OC1=C=CC(Cl)CC1>>C#CC(=C)O.C=CCl  224 ± 2  100 ± 2
OC1=C=CC(Cl)CC1>>OC1=C2CC2(Cl)CC1  229 ± 2  30 ± 2
OC1=C=CC(Cl)CC1>>OC#C[C@@H]1CC[C@@H]1Cl  292 ± 9  47 ± 2
C[C@@H]1N[C@@]1(Cl)Br.S=C=NC1CC1>>C[C@@H]1N(/C(S)=N\C2CC2)[C@@]1(Cl)Br  157 ± 4  -8 ± 4
NC[C@H]1[C@@H]2[C@H](CF)[C@H]12>>NC/C=C\C=C/CF  245 ± 9  -103 ± 2
NC[C@H]1[C@@H]2[C@H](CF)[C@H]12>>NC[C@@H]1C=CC[C@H]1F  298 ± 5  -189 ± 2
NC[C@H]1[C@@H]2[C@H](CF)[C@H]12>>NC/C=C\C=C\CF  310 ± 3  -110 ± 2
CC1(C)CSCCS1>>C=C(C)CSCCS  295 ± 3  86 ± 2
CC1(C)CSCCS1>>CC(C)=CSCCS  305 ± 2  76 ± 2
CC1(C)CSCCS1>>CC(C)CSCC=S  314 ± 9  84 ± 2
CC1(C)CSCCS1>>CCSC(C)(C)C=S  338 ± 9  72 ± 2
CC1(C)CSCCS1>>CC1SCC(C)(C)S1  398 ± 2  0 ± 2
CC1(C)CSCCS1>>CC1CSCCSC1  398 ± 2  16 ± 2
CN/C(CN=N)=C(\S)[SiH2]C>>C=C(NC)C(S)[SiH2]C.N#N  75 ± 3  -224 ± 3
NC(N)=CC=O.O=c1[nH]cno1>>N=C(N)[C@@H](C=O)[C@@]1(O)NC=NO1  96 ± 4  36 ± 4
NC(N)=CC=O.O=c1[nH]cno1>>NC1(N)C=COC2NC(=O)ON21  114 ± 4  45 ± 4
NC(N)=CC=O.O=c1[nH]cno1>>NC(N)(/C=C\O)c1noc(=O)[nH]1  141 ± 4  7 ± 4
NC(N)=CC=O.O=c1[nH]cno1>>N#CNC(=O)[O-].NC(=[NH2+])CC=O  159 ± 4  -135 ± 4
NC(N)=CC=O.O=c1[nH]cno1>>N/C(=C\C=O)NC1(O)NC=NO1  163 ± 4  38 ± 4
OC[C@@H]1[C@@H]2[C@H]1[C@@H]2[C@@H]1CO1>>O=CC[C@H]1[C@H]2[C@H](CO)[C@@H]12  252 ± 9  -89 ± 2
OC[C@@H]1[C@@H]2[C@H]1[C@@H]2[C@@H]1CO1>>CC(=O)[C@H]1[C@H]2[C@H](CO)[C@@H]12  262 ± 9  -120 ± 2
OC[C@@H]1[C@@H]2[C@H]1[C@@H]2[C@@H]1CO1>>OC/C=C1\[C@@H]2[C@@H](CO)[C@H]12  296 ± 2  -26 ± 2
OC[C@@H]1[C@@H]2[C@H]1[C@@H]2[C@@H]1CO1>>OC[C@H]1[C@@H]2C=CCO[C@@H]21  308 ± 9  -166 ± 2
OC[C@@H]1[C@@H]2[C@H]1[C@@H]2[C@@H]1CO1>>OC/C=C\C=C\C1CO1  317 ± 8  -119 ± 2
C[Si@@H]1S[C@@](C)(N)[C@@H]1O>>CC(=[NH2+])[C@H](O)[Si@H](C)[S-]  55 ± 2  1 ± 2
C[C@@H]1[C@H](Br)[C@H](C)[C@H]1C=N>>C=C[C@@H](Br)[C@@H](C)/C=C/N  224 ± 3  7 ± 3
C[C@@H]1[C@H](Br)[C@H](C)[C@H]1C=N>>C#N.C[C@@H]1C[C@H](C)[C@@H]1Br  440 ± 9  46 ± 3
O=Cc1cnc[nH]1.ONc1co[nH][nH]o1>>OC(c1cnc[nH]1)N(O)c1co[nH][nH]o1  172 ± 4  -1 ± 4
O=Cc1cnc[nH]1.ONc1co[nH][nH]o1>>O=C[C@@]1([C@@H]2ONNO[C@H]2NO)C=NC=N1  252 ± 5  12 ± 4
O=[N+]([O-])[C@@H]1[C@@H]2[C@H](C(F)F)[C@@H]21>>O=[N+]([O-])/C=C\C=C\C(F)F  213 ± 3  -113 ± 3